Isomers, calculated energies in kcal/mol (electronic energies, gas phase; best shapes found; ±0.7 kcal/mol)

N=C1CSC(=O)CC1OS < CC12ON1/C(=C\OS)CS2 < C=C1ON/C(=C\OS)CS1 < C=C1ON[C@H]([C@H]2OS2)CS1
0, 60, 66, 67

NC(=O)C(C=O)C=O < C=C(C=O)OC(N)=O < N[C@]12OC[C@@]1(C=O)O2
0, 1, 55